Partners for CCc1ccccn1: lowest calculated barriers found (gas phase, electronic energies; relative to separate molecules; ±0.03 eV)

| partner | products | barrier (eV) | reaction energy (eV) |
|---|---|---|---|
| phosphaethene | CCC1=N[C@H]2C=C[C@@H]1PC2 | 0.63 | -0.67 |
| nitrone | CCC1=C[C@H]2CN(C)O[C@H]2C=N1 | 1.15 | 0.11 |
| hydrogen sulfide | CCC1=CC=CC(S)N1 | 1.16 | 0.34 |
| 1,3-butadiene | C=C[C@H]1C[C@@H]2C=C[C@H]1N=C2CC | 1.33 | -0.16 |
| hydroxyborane | CC[C@H]1C=C[C@H](BO)C=N1 | 1.61 | 0.08 |
| imidazole | CCC1=N[C@H]2C=C[C@@H]1[C@H]1N=CN[C@H]12 | 1.69 | 0.38 |
| dimethylborane | CCC1=NC(B(C)C)C=CC1 | 1.70 | -0.10 |
| methanethiol | CCC1(SC)C=CCC=N1 | 1.78 | 0.47 |
| silane | CCC1=NCC=CC1[SiH3] | 1.81 | 0.07 |
| hydrogen chloride | CCC1=NC(Cl)C=CC1 | 1.82 | 0.62 |
| pyrrole | CCC1=N[C@H]2C=C[C@@H]1[C@H]1NC=C[C@H]12 | 1.88 | 0.73 |